Lowest calculated barriers found (electronic energies, gas phase; reactants and products apart; closed-shell steps only)

Start: C=C1CCC=NC1=O
- CC12CC=CN1C2=O: activation energy 71.1 ± 0.6 kcal/mol, ΔE = 25.1 ± 0.6 kcal/mol
- C=CC(=C)C(=O)N=C: activation energy 72.0 ± 0.6 kcal/mol, ΔE = 19.6 ± 0.6 kcal/mol
- C=CC/C=C\N=C=O: activation energy 75.1 ± 0.6 kcal/mol, ΔE = 5.3 ± 0.6 kcal/mol
- C=C1CC=CN=C1O: activation energy 80.0 ± 0.6 kcal/mol, ΔE = -0.6 ± 0.6 kcal/mol  ([1,5] hydrogen shift)
Start: CC1COC(N)(N)CN1
- CC(CO)NCC(=N)N: activation energy 43.4 ± 0.6 kcal/mol, ΔE = 3.9 ± 0.6 kcal/mol
- CC(CO)NC=C(N)N: activation energy 49.1 ± 0.6 kcal/mol, ΔE = 13.0 ± 0.6 kcal/mol
- CC1COC(=N)CN1.N: activation energy 54.7 ± 0.6 kcal/mol, ΔE = 11.5 ± 0.6 kcal/mol  (loss of ammonia)
- CC(CN)NCC(N)=O: activation energy 74.4 ± 0.6 kcal/mol, ΔE = -11.6 ± 0.6 kcal/mol
- CC1[CH-]OC(N)(N)C[NH2+]1: activation energy 84.2 ± 0.6 kcal/mol, ΔE = 65.7 ± 0.6 kcal/mol  (hydrogen shift)
- C.NC1(N)CN=CCO1: activation energy 88.6 ± 2.1 kcal/mol, ΔE = 15.1 ± 0.6 kcal/mol  (loss of methane)
Start: CC1=N[C@H](C)C[C@H](N)NC1=S
- CC1=N[C@H](C)C[C@H]([NH3+])N=C1[S-]: activation energy 47.6 ± 0.8 kcal/mol, ΔE = 36.8 ± 0.8 kcal/mol  ([1,3] hydrogen shift)
- C/C(=N/C(C)/C=C/N)C(=N)S: activation energy 48.6 ± 0.8 kcal/mol, ΔE = 26.8 ± 0.8 kcal/mol
- CC1=NC(C)=C([S-])[NH2+]C(N)C1: activation energy 50.8 ± 0.8 kcal/mol, ΔE = 24.4 ± 0.8 kcal/mol  (hydrogen shift)
- CC1=C([S-])[NH+]=C(N)CC(C)N1: activation energy 56.8 ± 0.8 kcal/mol, ΔE = 21.7 ± 0.8 kcal/mol  (hydrogen shift)
- CC1=NC(C)C=CNC1=S.N: activation energy 79.5 ± 0.8 kcal/mol, ΔE = 15.7 ± 0.8 kcal/mol  (loss of ammonia)
- CC1=C2N[C@H](C[C@@H](C)N1)NS2: activation energy 86.7 ± 0.9 kcal/mol, ΔE = 33.0 ± 0.9 kcal/mol
- C/C(=N/C(C)C)C(=S)/N=C/N: activation energy 103.1 ± 0.8 kcal/mol, ΔE = 11.4 ± 0.8 kcal/mol
- C/C(=N/C(C)C)C(=S)NC=N: activation energy 104.8 ± 0.8 kcal/mol, ΔE = 12.5 ± 0.8 kcal/mol
Start: O=C(O)c1conn1.O=C1CNSN1
- O=C(OC1(O)CNSN1)c1conn1: activation energy 9.5 ± 1.0 kcal/mol, ΔE = -1.9 ± 1.0 kcal/mol  (addition)
Start: COC1(N)C=CC1
- C=C/C=C(\N)OC: activation energy 32.8 ± 0.5 kcal/mol, ΔE = -16.7 ± 0.5 kcal/mol  (ring opening)
- C=O.NC1=CCC1: activation energy 43.8 ± 0.5 kcal/mol, ΔE = 9.0 ± 0.5 kcal/mol  (loss of formaldehyde)
- CO.N=C1C=CC1: activation energy 55.0 ± 0.5 kcal/mol, ΔE = 13.1 ± 0.5 kcal/mol  (loss of methanol)
- C=CCC(=N)OC: activation energy 56.3 ± 0.6 kcal/mol, ΔE = -23.7 ± 0.5 kcal/mol
- COC1=CC(N)C1: activation energy 71.4 ± 0.5 kcal/mol, ΔE = -2.8 ± 0.5 kcal/mol  ([1,3] shift of a group)
Start: N#CC/C=[O+]\CO
- N#CCC1OC[OH+]1: activation energy 31.2 ± 0.5 kcal/mol, ΔE = 17.2 ± 0.5 kcal/mol  (ring closure (ring of 4))
- N#CC1C[OH+]CO1: activation energy 49.0 ± 0.5 kcal/mol, ΔE = 8.2 ± 0.5 kcal/mol
- [NH+]#C/C=C/OCO: activation energy 57.9 ± 0.6 kcal/mol, ΔE = -15.8 ± 0.5 kcal/mol